[1,3] hydrogen shift, calculated barrier (gas phase, electronic energies; closed-shell steps only; machine-learned potential)

barrier in kJ/mol
COC([O-])(CF)CN(C)C>>COC(O)([CH-]N(C)C)CF  197 ± 3
COC([O-])(CCN)CCC(C)=O>>COC(O)([CH-]CN)CCC(C)=O  206 ± 4
CCC(=O)CCCO>>C/C=C(\O)CCCO  317 ± 1
FC1=CC=NC1(F)NCS>>FC1=CC=NC1(F)[NH2+]C[S-]  169 ± 3
COC(=O)CC(C)([O-])OC>>CO/C([O-])=C/C(C)(O)OC  142 ± 2
C/C(Cl)=C1/CNNC1S>>C/C(Cl)=C1/CN[NH2+]C1[S-]  124 ± 3
C=CCCC(C)([O-])OC>>C=CC[CH-]C(C)(O)OC  198 ± 2
NCCOC(S)C=O>>NCCO/C(S)=C/O  292 ± 2
O=C(CF)C1(Br)CO1>>O/C(=C/F)C1(Br)CO1  303 ± 2
CS[C@@H](C)[C@](N)(F)SC(C)C>>CS[C-](C)C([NH3+])(F)SC(C)C  306 ± 3
COC(C)([O-])CN>>[CH2-]C(O)(CN)OC  193 ± 2
COC(C)([O-])CCN>>COC(C)(O)[CH-]CN  209 ± 2
C=NN/C(Cl)=C(\C)BN>>C/N=N/C(Cl)=C(\C)BN  278 ± 3
COC([O-])(CF)CC(N)=O>>COC(O)([CH-]F)CC(N)=O  218 ± 3
COC(C)([O-])CN>>COC(C)(O)[CH-]N  214 ± 2
N=C1CBC(O)(OP)C1>>NC1=CBC(O)(OP)C1  242 ± 3
O=C=C1N=NCNC1=O>>O=C=C1N=NCN=C1O  189 ± 3
COC([O-])(CCN)COC(F)(F)F>>COC(O)([CH-]CN)COC(F)(F)F  237 ± 4
COC(C)([O-])Cc1ccc(C)cc1>>COC(C)(O)[CH-]c1ccc(C)cc1  172 ± 2
C#CCC([O-])(CBr)OC>>C#CCC(O)([CH-]Br)OC  168 ± 3
C=C(CC)CC=C(C)C>>CC/C(C)=C\C=C(C)C  325 ± 2
CC(C)(C=C=O)C(N)=O>>CC(C)(C=C=O)C(=N)O  196 ± 3
CN/C(N)=C/P>>CNC(=N)CP  230 ± 2
N/C(O)=C(/N)S>>N/C(S)=C(/[NH3+])[O-]  186 ± 2
COC([O-])(CCC(=O)O)CC(N)=O>>COC(O)(/C=C(/N)[O-])CCC(=O)O  239 ± 4